Easiest reactions found, calculated (electronic energies, gas phase; reactants and products apart; closed-shell steps only)

CC(O)(O)C(C)(O)CNS
→ CC(=O)C(C)(O)CNS.O: activation energy 1.86 ± 0.03 eV, energy change 0.25 ± 0.03 eV
→ C=C(O)C(C)(O)CNS.O: activation energy 3.08 ± 0.03 eV, energy change 0.88 ± 0.03 eV
→ C.CC(O)(CNS)C(=O)O: activation energy 3.51 ± 0.03 eV, energy change -0.10 ± 0.03 eV
→ CC(=O)C(C)(O)O.CNS: activation energy 4.30 ± 0.03 eV, energy change 0.61 ± 0.03 eV

* * *

CC1=C(O)NC1(C)N
→ C/C(N)=C(/C)C(=N)O: activation energy 0.68 ± 0.02 eV, energy change -1.12 ± 0.03 eV
→ CC(=C=O)C(C)(N)N: activation energy 2.13 ± 0.03 eV, energy change -0.50 ± 0.02 eV

* * *

N[C@@H]1CC[C@H]([N+](=O)[O-])CC1
→ NC1CC=CCC1.O=NO: activation energy 2.20 ± 0.03 eV, energy change 0.89 ± 0.03 eV
→ N[C@@H]1CC[C@H](ON=O)CC1: activation energy 2.71 ± 0.03 eV, energy change 0.10 ± 0.03 eV
→ NC1CC/C=[N+](/[O-])OCC1: activation energy 4.66 ± 0.04 eV, energy change 1.39 ± 0.03 eV

* * *

O[C@H]1C[C@@H]1SS.S/C=C/OCCl
→ O[C@H]1C[C@@H]1SS[C@@H](CS)OCCl: activation energy 1.63 ± 0.04 eV, energy change -1.23 ± 0.04 eV
→ SS[C@H]1C[C@@H]1O[C@@H](S)COCCl: activation energy 2.37 ± 0.04 eV, energy change -0.77 ± 0.04 eV
→ O[C@H]1C[C@@]1(SS)[C@@H](CS)OCCl: activation energy 3.30 ± 0.04 eV, energy change -1.17 ± 0.04 eV

* * *

O=C=C1SCCCS1
→ C=CCSC(=S)C=O: activation energy 2.49 ± 0.02 eV, energy change 0.51 ± 0.02 eV
→ O=C1CCCSC1=S: activation energy 2.70 ± 0.09 eV, energy change -0.32 ± 0.02 eV
→ O=C1SC12CCCS2: activation energy 3.13 ± 0.03 eV, energy change -0.13 ± 0.02 eV
→ C=CCSC(S)=C=O: activation energy 3.43 ± 0.02 eV, energy change 0.80 ± 0.03 eV
→ O=C=C1SCC[CH-][SH+]1: activation energy 3.72 ± 0.02 eV, energy change 2.54 ± 0.02 eV
→ CC1C[S+]1C([S-])=C=O: activation energy 3.82 ± 0.03 eV, energy change 2.10 ± 0.03 eV

* * *

CP1COC12OCO2
→ C=O.CP1COC1=O: activation energy 1.25 ± 0.02 eV, energy change -0.49 ± 0.02 eV
→ C=PC.O=C1OCO1: activation energy 1.87 ± 0.02 eV, energy change -0.43 ± 0.02 eV
→ C=O.CP=C1OCO1: activation energy 2.03 ± 0.03 eV, energy change 1.03 ± 0.02 eV

* * *

C=C(Cl)C1(C)CC1
→ C#CC1(C)CC1.Cl: activation energy 2.74 ± 0.02 eV, energy change 1.35 ± 0.02 eV
→ C=C/C(C)=C(\C)Cl: activation energy 2.79 ± 0.09 eV, energy change -0.43 ± 0.02 eV
→ C=C1CCC1(C)Cl: activation energy 2.98 ± 0.02 eV, energy change -0.13 ± 0.02 eV
→ C=C1CC1(C)CCl: activation energy 3.98 ± 0.02 eV, energy change 0.46 ± 0.02 eV
→ C=C(Cl)/C(C)=C\C: activation energy 4.39 ± 0.02 eV, energy change -0.31 ± 0.02 eV

* * *

C#CSC(=C)/C(C)=C/C
→ C=C=C(C)C(C)C=C=S: activation energy 1.26 ± 0.03 eV, energy change -0.10 ± 0.03 eV
→ C#CSC1=C(C)C(C)C1: activation energy 1.69 ± 0.03 eV, energy change 0.24 ± 0.03 eV